Calculated reactions, lowest barriers found (gas phase, no zero-point energy; reactants and products apart; closed-shell steps only)

From C=C(O)C(=O)Br.Cc1coc(Cl)n1

| product | barrier (kcal/mol) | reaction energy (kcal/mol) |
|---|---|---|
| CC1=N[C@@]2(Cl)C[C@](O)(C(=O)Br)[C@@H]1O2 | 16.7 ± 0.9 | -14.6 ± 0.9 |
| CC1=N[C@@]2(Cl)O[C@@H]1C[C@@]2(O)C(=O)Br | 18.5 ± 0.9 | -14.1 ± 0.9 |
| C=C(O)[C@@]1(Br)O[C@H]2O[C@]1(Cl)N=C2C | 33.4 ± 0.9 | +12.4 ± 0.9 |

From N#C[C@@H]1C[C@H]1N.O=C(CO)NO

| product | barrier (kcal/mol) | reaction energy (kcal/mol) |
|---|---|---|
| N#C[C@@H]1C[C@H]1NC(=O)CO.NO | 39.7 ± 0.8 | -1.0 ± 0.8 |

From CCC#CCC=N

| product | barrier (kcal/mol) | reaction energy (kcal/mol) |
|---|---|---|
| CC=C=C1CC1N | 57.4 ± 0.5 | +22.9 ± 0.5 |
| CCC#C/C=C/N | 63.4 ± 0.5 | -1.6 ± 0.5 |
| CCC#C/C=C\N | 66.9 ± 0.5 | -4.3 ± 0.5 |
| C#N.CC#CCC | 98.6 ± 0.6 | +8.0 ± 0.5 |

From C=C(CC)C(O)CF

| product | barrier (kcal/mol) | reaction energy (kcal/mol) |
|---|---|---|
| C=C(O)C(=C)CC.F | 64.7 ± 0.6 | +5.4 ± 0.6 |
| C=C(/C=C\F)CC.O | 79.0 ± 0.6 | +10.9 ± 0.6 |

From C#CCC(F)(PC)SC

| product | barrier (kcal/mol) | reaction energy (kcal/mol) |
|---|---|---|
| C#CC/C(=P/C)SC.F | 45.7 ± 0.6 | +7.3 ± 0.6 |
| C/P=C(/F)SC.C=C=C | 49.5 ± 0.7 | +22.5 ± 0.6 |
| C#CC/C(=P\C)SC.F | 58.8 ± 0.6 | +10.3 ± 0.6 |
| C#CC/C(F)=P/C.CS | 60.0 ± 0.7 | +22.7 ± 0.6 |
| C#CC/C(F)=P\C.CS | 60.7 ± 0.6 | +24.9 ± 0.6 |
| C[S+]1[CH-]C2CPC1(F)C2 | 77.3 ± 2.1 | +14.9 ± 0.6 |

From CCN(CO)C(C)(C)C(=O)Cl

| product | barrier (kcal/mol) | reaction energy (kcal/mol) |
|---|---|---|
| C=O.CCNC(C)(C)C(=O)Cl | 38.2 ± 0.8 | +11.4 ± 0.8 |
| C/C=N/CO.CC(C)=C(O)Cl | 56.8 ± 0.8 | +25.6 ± 0.8 |
| CC(C)=C(O)Cl.CC/N=C/O | 62.0 ± 0.8 | +15.8 ± 0.8 |
| CC1(C)N(CO)CCC1(O)Cl | 82.1 ± 0.8 | -4.4 ± 0.8 |

From BC=C=NC(=C)O

| product | barrier (kcal/mol) | reaction energy (kcal/mol) |
|---|---|---|
| BC/C(O)=N\C#C | 29.7 ± 0.5 | +4.9 ± 0.5 |
| BCC#N.C=C=O | 37.8 ± 0.5 | +1.1 ± 0.5 |
| BC#C/N=C(\C)O | 46.5 ± 0.5 | -4.5 ± 0.5 |
| BC=C=N.C=C=O | 52.4 ± 0.6 | +12.7 ± 0.5 |

From CC#CC(=O)CN

| product | barrier (kcal/mol) | reaction energy (kcal/mol) |
|---|---|---|
| C=N.CC=C=C=O | 52.4 ± 0.5 | +29.9 ± 0.5 |
| C=C=C=C(O)CN | 63.5 ± 0.5 | +19.2 ± 0.5 |
| CC=C=C([O-])C=[NH2+] | 63.9 ± 0.5 | +21.9 ± 0.6 |
| CC(=C=C=O)CN | 71.8 ± 0.6 | +2.8 ± 0.5 |
| CC1=CC(=O)CN1 | 82.0 ± 0.5 | -37.4 ± 0.5 |

From CNNC1(Br)NC1=O

| product | barrier (kcal/mol) | reaction energy (kcal/mol) |
|---|---|---|
| CN/N=C(\Br)C(=N)O | 9.4 ± 0.6 | -37.9 ± 0.6 |
| CN/[NH+]=C(\Br)C(=N)[O-] | 11.0 ± 0.6 | -7.3 ± 0.6 |
| CNNC(=N)C(=O)Br | 22.9 ± 0.6 | -36.2 ± 0.6 |
| CNNC(=N)Br.[C-]#[O+] | 27.7 ± 0.6 | -30.2 ± 0.6 |

From C=C=C(N)N(N)CF

| product | barrier (kcal/mol) | reaction energy (kcal/mol) |
|---|---|---|
| C=CC(=N)N(N)CF | 44.2 ± 0.6 | -24.1 ± 0.6 |
| CC#CN.N/N=C/F | 53.4 ± 0.6 | +17.9 ± 0.6 |
| CC1=C(N)N(CF)N1 | 76.3 ± 0.6 | -6.5 ± 0.6 |

From CN1[C@@H]2C(Cl)[C@H]21

| product | barrier (kcal/mol) | reaction energy (kcal/mol) |
|---|---|---|
| C/N=C/C=C\Cl | 27.4 ± 0.4 | -48.9 ± 0.4 |
| C=N[C@H]1C[C@@H]1Cl | 75.3 ± 0.4 | -36.9 ± 0.4 |

From [SiH3]C1CC(=C=S)NN1

| product | barrier (kcal/mol) | reaction energy (kcal/mol) |
|---|---|---|
| N=C([SiH3])CC(=N)C=S | 43.7 ± 2.1 | -24.8 ± 0.6 |
| [SiH2-]C1CC(C=S)=[NH+]N1 | 53.2 ± 2.1 | +19.8 ± 2.1 |
| [SiH3]C1CC(C=S)=NN1 | 53.3 ± 2.1 | -25.4 ± 0.6 |
| C=C1NC1=S.N=C[SiH3] | 56.0 ± 2.1 | +33.1 ± 0.6 |